Computed barriers and reaction energies (gas phase, electronic energies; products apart; from a machine-learned potential)

CC(N=O)/C(C=[NH:2])=C/[CH2:1]C → CC(N=O)C(=C/[NH2:2])/C=[CH:1]/C ([1,5] hydrogen shift): broken C1-H3; formed N2-H3; activation energy 1.36 ± 0.03 eV; ΔE = -0.05 ± 0.03 eV

CC(/[C:2](C=N)=C/[CH2:1]C)[N:3]=[O:4] → C[C@H]1[C@@:2](C=N)(/C=[CH:1]/C)[N:3]1[OH:4] (rearrangement): broken C1-H5; formed C2-N3, O4-H5; activation energy 2.16 ± 0.03 eV; ΔE = 0.34 ± 0.03 eV

CC(N=O)/C(C=[NH:3])=[CH:2]/C[CH3:1] → CC(N=O)/C(=C/[NH2:3])[CH:2]1C[CH2:1]1 (rearrangement): broken C1-H4; formed C1-C2, N3-H4; activation energy 2.57 ± 0.09 eV; ΔE = 0.43 ± 0.03 eV

CC/[CH:1]=[C:2](\C=N)[CH:3](C)N=[O:4] → C/[CH:3]=N\[OH:4].CC[C:1]#[C:2]C=N (fragmentation): broken C1-H5, C2-C3; formed O4-H5; activation energy 2.59 ± 0.03 eV; ΔE = 0.93 ± 0.03 eV

CC/C=C(\C=N)[CH:1](C)N=[O:2] → CC/C=C(C=N)/[C:1](C)=N/[OH:2] ([1,3] hydrogen shift): broken C1-H3; formed O2-H3; activation energy 2.88 ± 0.03 eV; ΔE = -0.76 ± 0.03 eV

CC(N=O)/C(C=[NH:3])=C/[CH2:2][CH3:1] → CC(N=O)/C(C=[CH2:2])=C/[NH:3][CH3:1] ([1,5] shift of a group): broken C1-C2; formed C1-N3; activation energy 3.22 ± 0.03 eV; ΔE = 0.36 ± 0.03 eV

CC#CC[C:1](=[NH2+])O[B-:2](F)(F)[F:3] → CC#CC[C:1](N)(O[B:2](F)F)[F:3] ([1,3] shift of a group): broken B2-F3; formed C1-F3; activation energy 1.61 ± 0.03 eV; ΔE = 1.19 ± 0.03 eV

C[C:5]#C[CH2:1][C:2]([O:3][B-:6](F)(F)F)=[NH2+:4] → C[CH:5]=C=[CH2:1].F[B:6](F)F.[C:2](=[O:3])=[NH:4] (fragmentation): broken C1-C2, O3-B6, N4-H7; formed C5-H7; activation energy 2.94 ± 0.03 eV; ΔE = 1.74 ± 0.03 eV

C[C:3]#[C:2]CC(O[B-](F)(F)F)=[NH2+:1] → C/[CH:3]=[C:2]1\CC(O[B-](F)(F)F)=[NH+:1]1 (rearrangement): broken N1-H4; formed N1-C2, C3-H4; activation energy 2.97 ± 0.03 eV; ΔE = 0.01 ± 0.03 eV

CC#C[CH2:1]C(=[NH2+])[O:2][B-](F)(F)F → CC#C/[CH:1]=C(\N)[OH+:2][B-](F)(F)F ([1,3] hydrogen shift): broken C1-H3; formed O2-H3; activation energy 3.05 ± 0.03 eV; ΔE = 1.37 ± 0.03 eV

C[C:3]#[C:2]C[C:1](=[NH2+])O[B-:4](F)(F)[F:5] → C/[C:3](=[C:2]1\C[C:1]1(N)O[B:4](F)F)[F:5] (rearrangement): broken B4-F5; formed C1-C2, C3-F5; activation energy 3.28 ± 0.03 eV; ΔE = 2.01 ± 0.03 eV